Calculated reaction energies (gas phase, no zero-point energy; reactants and products apart; closed-shell steps only; ±4 kJ/mol)

# CC(=O)NCC(CO)[Si](C)(C)C

| product | reaction energy (kJ/mol) | kind |
|---|---|---|
| C=C(CO)[Si](C)(C)C.CC(N)=O | 83 |  |
| C=O.CC(=O)NCC[Si](C)(C)C | 83 | loss of formaldehyde |
| CC(=O)N(CCCO)[Si](C)(C)C | -54 |  |
| C=NC(C)=O.C[Si](C)(C)CCO | 143 |  |
| C[C]O.C[Si](C)(C)C(C=N)CO | 367 |  |

# CCC1(Cl)CO1.CCOON=O

| product | reaction energy (kJ/mol) | kind |
|---|---|---|
| CCOOCC(Cl)(CC)ON=O | -98 |  |

# B[C@@H](O[SiH2]O)[C@H]1CN1

| product | reaction energy (kJ/mol) | kind |
|---|---|---|
| BNC/C=C\O[SiH2]O | -209 |  |
| B/C(=C\CN)O[SiH2]O | -70 |  |